Calculated reactions and barriers (gas phase, no zero-point energy; products apart; closed-shell steps only; from a machine-learned potential, ±3 kJ/mol)

CO[C@@H]1C[C@:1]([CH3:2])([Cl:3])[C@H]1O → CO[C@@H]1C[C:1](=[CH2:2])[C@H]1O.[ClH:3] (loss of hydrogen chloride): broken C1-Cl3, C2-H4; formed Cl3-H4; activation energy 250 kJ/mol, reaction energy 98 kJ/mol

CO[C@@H]1C[C@:1](C)([Cl:2])[C@H:3]1O → COC1C[C:1](C)=[C:3]1O.[ClH:2] (loss of hydrogen chloride): broken C1-Cl2, C3-H4; formed Cl2-H4; activation energy 258 kJ/mol, reaction energy 84 kJ/mol

C[C@]1(Cl)C[C@@H:2]([O:1]C)[C@@H:3]1O → CC1(Cl)C[CH:2]=[C:3]1O.C[OH:1] (loss of methanol): broken O1-C2, C3-H4; formed O1-H4; activation energy 317 kJ/mol, reaction energy 81 kJ/mol

CO[C@@H:1]1C[C@](C)(Cl)[C@H:2]1[OH:3] → CO[CH2:1]CC(C)(Cl)[CH:2]=[O:3] (rearrangement): broken C1-C2, O3-H4; formed C1-H4; activation energy 331 kJ/mol, reaction energy -34 kJ/mol

CO[C@@H]1C[C@:1](C)(Cl)[C@H:2]1[OH:3] → CO[C@H](C[C@H:1](C)Cl)[CH:2]=[O:3] (rearrangement): broken C1-C2, O3-H4; formed C1-H4; activation energy 335 kJ/mol, reaction energy -34 kJ/mol

CO[C@@H:1]1C[C@](C)(Cl)[C@H:2]1[OH:3] → CO[C:1]1=[CH:2]C(C)(Cl)C1.[OH2:3] (loss of water): broken C1-H4, C2-O3; formed O3-H4; activation energy 346 kJ/mol, reaction energy 51 kJ/mol

CC[C:1]1([O:2]C=N)CN1[NH2:3] → CC[C:1]1=[N+]([NH-:3])C1.N=C[OH:2] (fragmentation): broken C1-O2, N3-H4; formed O2-H4; activation energy 179 kJ/mol, reaction energy 184 kJ/mol

CCC1(OC=N)[CH2:1][N:2]1[NH2:3] → CCC(OC=N)([CH3:1])[N:2]=[NH:3] (rearrangement): broken C1-N2, N3-H4; formed C1-H4; activation energy 190 kJ/mol, reaction energy -76 kJ/mol

C[CH2:1][C:2]1([O:3]C=[NH:4])CN1N → C(=[O:3])[NH2:4].C/[CH:1]=[C:2]1\CN1N (fragmentation): broken C1-H5, C2-O3; formed N4-H5; activation energy 207 kJ/mol, reaction energy 58 kJ/mol

CC[C:1]1([O:2]C=[NH:3])N(N)[CH2:4]1 → C(=[O:2])[NH2:3].CC[C:1]1=[CH:4]N1N (fragmentation): broken C1-O2, C4-H5; formed N3-H5; activation energy 238 kJ/mol, reaction energy 147 kJ/mol

CC(C)S[CH:3]([N:2]=C=[CH:1]C)[OH:4] → CC(C)S[CH:3]=[O:4].C[CH2:1]C#[N:2] (fragmentation): broken N2-C3, O4-H5; formed C1-H5; activation energy 105 kJ/mol, reaction energy -100 kJ/mol

CC=C=N[CH:1]([OH:2])[S:3]C(C)C → CC(C)[SH:3].CC=C=N[CH:1]=[O:2] (fragmentation): broken C1-S3, O2-H4; formed S3-H4; activation energy 199 kJ/mol, reaction energy 41 kJ/mol

CC=C=NC(O)[S:1][CH:2](C)[CH3:3] → CC=C=NC(O)[SH:1].C[CH:2]=[CH2:3] (loss of propene): broken S1-C2, C3-H4; formed S1-H4; activation energy 296 kJ/mol, reaction energy 107 kJ/mol